Lowest calculated barriers found (gas phase, electronic energies; ±3 kJ/mol)

C=C[SiH2][C@]1(N)BC[C@H](C)OC1
1. C=C[SiH2]C(=[NH2+])[BH-]1COC(C)C1; ΔE 37 kJ/mol, activation energy 66 kJ/mol
2. C[C@H]1CB([C@@H](C)[SiH3])C(=N)CO1; ΔE -47 kJ/mol, activation energy 181 kJ/mol
3. C=C[SiH2][C@]1(N)[BH-]=C[C@H](C)[OH+]C1; ΔE 214 kJ/mol, activation energy 243 kJ/mol
4. C=COCC(N)(BC)[SiH2]C=C; ΔE 74 kJ/mol, activation energy 342 kJ/mol
5. C[C@H]1CB[C@@]2(CO1)N[C@@H](C)[SiH2]2; ΔE 18 kJ/mol, activation energy 369 kJ/mol